Calculated relative energies of isomers, eV (gas phase, electronic energies; best shapes found; machine-learned potential, ±0.02 eV)

CC(=O)C(C)(C)ON < CC(C)(ON)C1CO1 < [CH2-]/[O+]=C\C(C)(C)ON
0.00, 1.24, 3.21